Lowest calculated barriers found (electronic energies, gas phase; relative to separate molecules; closed-shell steps only; ±0.5 kcal/mol)

Reactions of C[C@@H]1SS[C@H]1S.NC(=O)C(N)=S

| product | barrier (kcal/mol) | reaction energy (kcal/mol) |
|---|---|---|
| C[C@@H]1SS[C@H]1S[C@](N)(O)C(N)=S | 34 | 6 |


Reactions of C=C(C)CCC(C)C(C)=O

| product | barrier (kcal/mol) | reaction energy (kcal/mol) |
|---|---|---|
| C=C1OC[C@@H](C)CC[C@@H]1C | 59 | 6 |
| C=C1CC[C@@H](C)[C@H](C)OC1 | 61 | 7 |
| CC1=CC[C@@H](C)[C@@H](C)OC1 | 61 | 7 |
| C=C(C)CCC(C)C(=C)O | 68 | 12 |


Reactions of C=CC(C#CS)=C(C)C

| product | barrier (kcal/mol) | reaction energy (kcal/mol) |
|---|---|---|
| CC(C)=C1C(=C=S)C1C | 39 | 10 |
| C=CC(C=C=S)=C(C)C | 44 | -9 |